Lowest calculated barriers found (electronic energies, gas phase; products apart; closed-shell steps only)

CC1(Br)OCO1

| product | reaction energy (kcal/mol) | barrier (kcal/mol) |
|---|---|---|
| Br.C=C1OCO1 | +22.5 ± 0.4 | 29.3 ± 0.4 |
| C=O.CC(=O)Br | -5.9 ± 0.4 | 39.6 ± 0.5 |

CCSC(C)(Br)N(C)C

| product | reaction energy (kcal/mol) | barrier (kcal/mol) |
|---|---|---|
| C=C(Br)N(C)C.CCS | +25.7 ± 0.6 | 52.1 ± 0.6 |
| C=NC.CC[SH+][C-](C)Br | +78.5 ± 0.6 | 87.2 ± 0.7 |

C#CN1COC=C1O

| product | reaction energy (kcal/mol) | barrier (kcal/mol) |
|---|---|---|
| C=C=NCOC=C=O | -2.6 ± 0.6 | 35.0 ± 0.6 |
| C#CN1COCC1=O | -27.8 ± 0.6 | 55.7 ± 0.6 |
| C#CC(O)(C=O)N=C | -12.0 ± 0.6 | 70.6 ± 2.1 |

CNP(C)OC(=O)F

| product | reaction energy (kcal/mol) | barrier (kcal/mol) |
|---|---|---|
| CNP(C)F.O=C=O | -16.6 ± 0.6 | 33.4 ± 0.6 |
| C=PNC.O=C(O)F | +38.0 ± 0.6 | 41.3 ± 0.6 |
| C/N=P/C.O=C(O)F | +43.4 ± 0.6 | 45.3 ± 0.6 |
| CP1NCC(O)(F)O1 | +3.5 ± 0.6 | 87.9 ± 0.6 |

BN(C)C(C)(C)C

| product | reaction energy (kcal/mol) | barrier (kcal/mol) |
|---|---|---|
| CC(C)(C)N1BC1.[H][H] | +48.0 ± 0.5 | 68.9 ± 0.5 |
| CC(C)(C)[NH+]1[BH2-]C1 | +20.6 ± 0.5 | 94.2 ± 0.5 |

C=C1CC(OC)/C(=N/O)SN1

| product | reaction energy (kcal/mol) | barrier (kcal/mol) |
|---|---|---|
| COC1CC(=N)CN(O)C1=S | -17.4 ± 0.8 | 39.9 ± 0.8 |
| C=C(N)CC(OC)C(=S)N=O | +25.4 ± 2.1 | 51.3 ± 0.8 |
| C=C1CC=C(NO)SN1.C=O | +28.2 ± 0.8 | 61.7 ± 0.8 |

CN1[C@@H]2C(=O)O[C@@H]21

| product | reaction energy (kcal/mol) | barrier (kcal/mol) |
|---|---|---|
| CN(C=O)C=C=O | -25.4 ± 0.5 | 22.6 ± 0.5 |
| C/N=C/C=O.[C-]#[O+] | -19.8 ± 0.5 | 49.3 ± 0.5 |
| C=NC1C=C(O)O1 | +3.7 ± 0.5 | 68.0 ± 0.5 |

CC(N)(N)C(O)CCl

| product | reaction energy (kcal/mol) | barrier (kcal/mol) |
|---|---|---|
| CC(=N)C(O)CCl.N | +13.8 ± 0.6 | 57.1 ± 0.6 |
| C=C(O)C(C)(N)N.Cl | +16.5 ± 0.6 | 64.2 ± 0.6 |
| CC(N)(N)/C=C\Cl.O | +19.3 ± 0.6 | 70.7 ± 0.6 |